Loss of carbon dioxide, calculated (gas phase, electronic energies; products apart; closed-shell steps only)

(barrier, reaction energy; kJ/mol)
CP(C)c1ccc(C(=O)O)[nH]1 | CP(C)c1ccc[nH]1.O=C=O | 276 ± 3 | 4 ± 3
O=C(O)Cc1ccc(-c2ccc(F)cc2)[nH]1 | Cc1ccc(-c2ccc(F)cc2)[nH]1.O=C=O | 329 ± 5 | -17 ± 5
C=C1COC(=O)N1 | N=C1CC1.O=C=O | 263 ± 2 | 113 ± 2
CS(=O)c1ccc(CC(=O)O)[nH]1 | Cc1ccc(S(C)=O)[nH]1.O=C=O | 317 ± 4 | -24 ± 4
CC(=O)Nc1ccc(C(=O)O)[nH]1 | CC(=O)Nc1ccc[nH]1.O=C=O | 260 ± 4 | 5 ± 4
O=Cc1ccc(CC(=O)O)[nH]1 | Cc1ccc(C=O)[nH]1.O=C=O | 320 ± 3 | -26 ± 3